Calculated reaction energies (electronic energies, gas phase; relative to separate molecules; products apart, ions in contact; closed-shell steps only)

O[CH2:1][NH:2][N:3]1C=[CH:4]CC1 → C1=[N:3]CC[CH2:4]1.O[CH:1]=[NH:2] (fragmentation): broken C1-H5, N2-N3; formed C4-H5; ΔE -21.7 ± 0.6 kcal/mol

C1=CN([NH:3][CH2:2][OH:1])CC1 → C1=CN([N:3]=[CH2:2])CC1.[OH2:1] (loss of water): broken O1-C2, N3-H4; formed O1-H4; ΔE 8.2 ± 0.6 kcal/mol

OC[NH:1]N1C=[CH:2]CC1 → OC/[N:1]=[N+]1/[CH-][CH2:2]CC1 ([1,4] hydrogen shift): broken N1-H3; formed C2-H3; ΔE 13.5 ± 0.6 kcal/mol

C1=CN([NH:3][CH2:2][OH:1])CC1 → C1=CN([NH2:3])CC1.[O:1]=[CH2:2] (loss of formaldehyde): broken O1-H4, C2-N3; formed N3-H4; ΔE 18.6 ± 0.6 kcal/mol

C/[N:1]=C(N=S)/N=C(/C=O)[NH2:2] → C[NH:1]/C(N=S)=N\C(C=O)=[NH:2] ([1,5] hydrogen shift): broken N2-H3; formed N1-H3; ΔE 1.8 ± 2.1 kcal/mol

N/C(C=O)=N\C(N=[S:2])=N\[CH3:1] → N/C(C=O)=N\C(N=[CH2:1])=N\[SH:2] ([1,5] hydrogen shift): broken C1-H3; formed S2-H3; ΔE -10.7 ± 2.1 kcal/mol

Cl[SiH2]C[SH:3].S[C:1]1=[CH:2]CSC1 → S[C:1]1([S:3]C[SiH2]Cl)CSC[CH2:2]1 (addition): broken S3-H4; formed C1-S3, C2-H4; ΔE -19.9 ± 0.7 kcal/mol

SC[SiH2:3]Cl.S[C:1]1=[CH:2]CSC1 → SC[Si@H:3](Cl)[C@H:2]1CSC[C@@H:1]1S (addition): broken Si3-H4; formed C1-H4, C2-Si3; ΔE -30.3 ± 0.7 kcal/mol

SC[SiH2:3]Cl.S[C:1]1=[CH:2]CSC1 → SC[Si@H:3](Cl)[C@:1]1(S)CSC[CH2:2]1 (addition): broken Si3-H4; formed C1-Si3, C2-H4; ΔE -29.6 ± 0.7 kcal/mol

Cl[SiH2]C[SH:3].S[C:1]1=[CH:2]CSC1 → S[C@H:1]1CSC[C@@H:2]1[S:3]C[SiH2]Cl (addition): broken S3-H4; formed C1-H4, C2-S3; ΔE -20.1 ± 0.8 kcal/mol

CCC(Cl)(Cl)[C:1](CN)([NH2:2])[Cl:3] → CCC(Cl)(Cl)[C:1](CN)=[NH:2].[ClH:3] (loss of hydrogen chloride): broken C1-Cl3, N2-H4; formed Cl3-H4; ΔE 14.7 ± 0.7 kcal/mol

C[CH2:1][C:2](Cl)(C(N)(Cl)CN)[Cl:3] → C/[CH:1]=[C:2](\Cl)C(N)(Cl)CN.[ClH:3] (loss of hydrogen chloride): broken C1-H4, C2-Cl3; formed Cl3-H4; ΔE 13.8 ± 0.7 kcal/mol

CC[C:1](Cl)(Cl)[C:2](N)(Cl)[CH2:3][NH2:4] → CC[C:1](Cl)(Cl)[CH2:3][C:2](N)(Cl)[NH2:4] (rearrangement): broken C1-C2, C3-N4; formed C1-C3, C2-N4; ΔE -0.7 ± 0.7 kcal/mol

CCC(Cl)(Cl)[C:1](Cl)([NH2:2])[CH2:3]N → CCC(Cl)(Cl)[C:1](Cl)=[NH:2].N[CH3:3] (loss of methylamine): broken C1-C3, N2-H4; formed C3-H4; ΔE 25.2 ± 0.7 kcal/mol

C[C:3](/C(F)=C/CN)([CH2:2][BH2:1])[F:4] → C[C:3](/C(F)=C/CN)=[CH2:2].[BH2:1][F:4] (fragmentation): broken B1-C2, C3-F4; formed B1-F4; ΔE -20.6 ± 0.7 kcal/mol

BCC(C)(F)/C(F)=[CH:1]/[CH2:2][NH2:3] → BCC(C)(F)C(F)=[CH2:1].[CH2:2]=[NH:3] (fragmentation): broken C1-C2, N3-H4; formed C1-H4; ΔE 22.4 ± 0.7 kcal/mol

BCC(C)(F)/[C:1](F)=[CH:2]/C[NH2:3] → BC[C@](C)(F)[C@@H:1](F)[C@@H:2]1C[NH:3]1 (rearrangement): broken N3-H4; formed C1-H4, C2-N3; ΔE 10.0 ± 0.7 kcal/mol

C[C@@](N)(C[OH:3])[C@H](Cl)[C:2]#[C:1]C → C[C@@]1(N)C[O:3]/[C:2](=[CH:1]/C)[C@H]1Cl (rearrangement): broken O3-H4; formed C1-H4, C2-O3; ΔE -23.7 ± 0.7 kcal/mol

C[C@](N)(C[OH:3])[C@@H](Cl)[C:2]#[C:1]C → C[C@]1(N)C[O:3][C:1](C)=[CH:2][C@@H]1Cl (rearrangement): broken O3-H4; formed C1-O3, C2-H4; ΔE -31.4 ± 0.7 kcal/mol

C[C@](CO)([C@@H](Cl)[C:2]#[C:1]C)[NH2:3] → C[C@]1(CO)[C@@H](Cl)[CH:2]=[C:1](C)[NH:3]1 (rearrangement): broken N3-H4; formed C1-N3, C2-H4; ΔE -31.3 ± 0.7 kcal/mol

CC#C[C@@H](Cl)[C@:1](C)(N)[CH2:2][OH:3] → CC#C[C@@H](Cl)[C@H:1](C)N.[CH2:2]=[O:3] (loss of formaldehyde): broken C1-C2, O3-H4; formed C1-H4; ΔE 22.2 ± 0.7 kcal/mol

FCO[C:4]#C[CH2:3][CH2:2][OH:1] → FCO[CH:4]=C=[CH2:3].[O:1]=[CH2:2] (loss of formaldehyde): broken O1-H5, C2-C3; formed C4-H5; ΔE 14.4 ± 0.6 kcal/mol

OCC[C:1]#C[O:2][CH2:3]F → OCC[C:1](=C=[O:2])[CH2:3]F ([1,3] shift of a group): broken O2-C3; formed C1-C3; ΔE -34.4 ± 0.6 kcal/mol

FCOC#C[CH2:3][CH2:2][OH:1] → FCOC#C[CH:3]=[CH2:2].[OH2:1] (loss of water): broken O1-C2, C3-H4; formed O1-H4; ΔE 11.1 ± 0.6 kcal/mol

FCO[C:3]#[C:2]CC[OH:1] → FCO/[CH:3]=[C:2]1\CC[O:1]1 (rearrangement): broken O1-H4; formed O1-C2, C3-H4; ΔE -11.8 ± 0.6 kcal/mol

OCCC#[C:1][O:2][CH2:3][F:4] → OCCC#[C:1][F:4].[O:2]=[CH2:3] (loss of formaldehyde): broken C1-O2, C3-F4; formed C1-F4; ΔE 24.3 ± 0.6 kcal/mol

FCOC#C[CH2:3][CH2:2][OH:1] → FCOC#C[CH3:3].[O:1]=[CH2:2] (loss of formaldehyde): broken O1-H4, C2-C3; formed C3-H4; ΔE 18.8 ± 0.6 kcal/mol

C/C=C(/CC)[C:1](=S)[C:2](=O)[O:3][F:4] → C/C=C(/CC)[C:1]#[S+].O=[C:2]=[O:3].[F-:4] (fragmentation): broken C1-C2, O3-F4; ΔE 7.3 ± 2.1 kcal/mol

CC/C(=C/[CH3:1])C(C(=O)OF)=[S:2] → CC/C(C=[CH2:1])=C(\C(=O)OF)[SH:2] ([1,5] hydrogen shift): broken C1-H3; formed S2-H3; ΔE -1.4 ± 0.8 kcal/mol

CC(F)O[O:1][Br:2].CC(N(N)[SH:4])=[S:3] → C/C(=[N+](\N)[S-:4])[S:3][O:1]OC(C)F.[BrH:2] (exchange): broken O1-Br2, S4-H5; formed O1-S3, Br2-H5; ΔE -23.4 ± 0.8 kcal/mol

C=NC1OC[CH2:1][N:2]1[F:3] → C=NC1OC[CH:1]=[N:2]1.[FH:3] (loss of hydrogen fluoride): broken C1-H4, N2-F3; formed F3-H4; ΔE -36.1 ± 0.6 kcal/mol

C=N[CH:1]1OCC[N:2]1[F:3] → C=N[C:1]1=[N:2]CCO1.[FH:3] (loss of hydrogen fluoride): broken C1-H4, N2-F3; formed F3-H4; ΔE -44.1 ± 0.6 kcal/mol

C=[N:1][CH:2]1OCC[N:3]1[F:4] → C=[N:1][N:3]1CCO[CH:2]1[F:4] (rearrangement): broken N1-C2, N3-F4; formed N1-N3, C2-F4; ΔE -34.0 ± 0.6 kcal/mol

F[N:4]1[CH:2](N=[CH2:1])OC[CH2:3]1 → F/[N:4]=[CH:3]/CO/[CH:2]=N\[CH3:1] (rearrangement): broken C2-N4, C3-H5; formed C1-H5; ΔE 2.0 ± 0.6 kcal/mol

FN1C[CH2:4][O:3][CH:2]1N=[CH2:1] → FN(C[CH:4]=[O:3])/[CH:2]=N\[CH3:1] (rearrangement): broken C2-O3, C4-H5; formed C1-H5; ΔE 5.2 ± 0.6 kcal/mol

C=NC1OC[CH2:1][N:2]1[F:3] → C=N[C@H]1OC[C@@H:1]([F:3])[NH:2]1 (rearrangement): broken C1-H4, N2-F3; formed C1-F3, N2-H4; ΔE -48.5 ± 0.6 kcal/mol

C/[N:3]=C(\Cl)[O:4][F:5].CC[C:1](F)=[C:2]=N → CC[C:1](F)([C:2](=N)[F:5])[N:3](C)C(Cl)=[O:4] (two become one): broken O4-F5; formed C1-N3, C2-F5; ΔE -142.1 ± 0.8 kcal/mol

CC[C:1](F)=[C:2]=N.FO/[C:4](Cl)=N/[CH3:3] → CC[C@:1](F)([CH:2]=N)[C@@:4](Cl)(N=[CH2:3])OF (addition): broken C3-H5; formed C1-C4, C2-H5; ΔE -32.5 ± 0.8 kcal/mol

COC1=N[C:1](=N)[CH:2]1Cl → CO/C(N=[C:1]=N)=[CH:2]\Cl (ring opening): broken C1-C2; ΔE 4.5 ± 0.6 kcal/mol

N=C1C(Cl)C([O:2][CH3:1])=[N:3]1 → N=C1C(Cl)C(=[O:2])[N:3]1[CH3:1] ([1,3] shift of a group): broken C1-O2; formed C1-N3; ΔE -26.1 ± 0.6 kcal/mol

COC1=[N:1][C:2](=[NH:3])C1Cl → COC(C(Cl)[C:2]#[N:3])=[NH:1] (rearrangement): broken N1-C2, N3-H4; formed N1-H4; ΔE -16.4 ± 0.6 kcal/mol

COC1=[N:1]C(=N)[CH:2]1Cl → COC1=[C:2](Cl)C(=N)[NH:1]1 (rearrangement): broken C2-H3; formed N1-H3; ΔE 15.3 ± 0.6 kcal/mol